Calculated barriers (electronic energies, gas phase; relative to separate molecules; closed-shell steps only; ±0.8 kcal/mol)

{"reactant": "CC(N)CF.CCC([SiH3])S", "reactions_kcal_mol": [{"product": "CC(C)N.CCC(S)[SiH2]F", "barrier": 63}, {"product": "CCC(S)[SiH2]N.CCCF", "barrier": 80}, {"product": "CC[C@@H](S)[SiH2]C[C@@H](C)N.F", "barrier": 84}]}

* * *

{"reactant": "CSC(O)N=C=C(F)C(=O)Cl", "reactions_kcal_mol": [{"product": "CSC=O.N=C=C(F)C(=O)Cl", "barrier": 23}, {"product": "C=S.O=C(Cl)/C(F)=C\\N=C/O", "barrier": 35}, {"product": "CS.O=CN=C=C(F)C(=O)Cl", "barrier": 48, "type": "loss of methanethiol"}]}